Calculated reaction energies (gas phase, no zero-point energy; relative to separate molecules; machine-learned potential, ±1 kcal/mol)

{
  "reactant": "C=C(C)C(F)(F)F.Oc1ccccc1",
  "reactions_kcal_mol": [
    {
      "product": "C[C@H](C[C@H]1C=CC=CC1=O)C(F)(F)F",
      "reaction_energy": -5.8,
      "type": "addition"
    },
    {
      "product": "C[C@]1(C(F)(F)F)C[C@@H]2C=C[C@H]1C(O)=C2",
      "reaction_energy": 2.0,
      "type": "[4+2] cycloaddition"
    },
    {
      "product": "C[C@]1(C(F)(F)F)C[C@@H]2C=C[C@H]1C=C2O",
      "reaction_energy": 1.9,
      "type": "[4+2] cycloaddition"
    },
    {
      "product": "C/C(=C\\C1C=CCC(O)=C1)C(F)(F)F",
      "reaction_energy": 9.1,
      "type": "addition"
    }
  ]
}